Easiest reactions found, calculated (electronic energies, gas phase; products apart; closed-shell steps only)

reactant: O=C(Br)SNO
product: N=O.OC(=S)Br
reaction energy: 1.44 ± 0.02 eV
barrier: 1.55 ± 0.02 eV

reactant: O=C(Br)SNO
product: Br.O=C1ONS1
reaction energy: 0.62 ± 0.02 eV
barrier: 2.12 ± 0.02 eV

reactant: O=C(Br)SNO
product: ONOC(=S)Br
reaction energy: 1.56 ± 0.02 eV
barrier: 2.63 ± 0.09 eV

reactant: C[C@H]1NC[C@@]1(N)O
product: CC1NCC1=O.N
reaction energy: 0.39 ± 0.02 eV
barrier: 1.75 ± 0.02 eV

reactant: C[C@H]1NC[C@@]1(N)O
product: CC1NCC1=N.O
reaction energy: 0.63 ± 0.02 eV
barrier: 2.62 ± 0.02 eV

reactant: C[C@H]1NC[C@@]1(N)O
product: CNC(C)C(N)=O
reaction energy: -1.25 ± 0.02 eV
barrier: 2.65 ± 0.02 eV

reactant: C[C@H]1NC[C@@]1(N)O
product: CCNCC(N)=O
reaction energy: -1.22 ± 0.02 eV
barrier: 2.91 ± 0.02 eV

reactant: C[C@H]1NC[C@@]1(N)O
product: CC1NC=C1O.N
reaction energy: 1.12 ± 0.02 eV
barrier: 3.41 ± 0.02 eV

reactant: C[C@H]1NC[C@@]1(N)O
product: C[C@H]1N[C@@]1(N)CO
reaction energy: 0.21 ± 0.02 eV
barrier: 3.70 ± 0.02 eV

reactant: OC(N=S)C1(Cl)CCC1
product: ClC1=CCC1.O/C=N\S
reaction energy: 0.35 ± 0.09 eV
barrier: 1.38 ± 0.09 eV

reactant: OC(N=S)C1(Cl)CCC1
product: O/C(=N/S)C1(Cl)CCC1
reaction energy: -0.92 ± 0.09 eV
barrier: 2.26 ± 0.09 eV

reactant: OC(N=S)C1(Cl)CCC1
product: OS/N=C/C1(Cl)CCC1
reaction energy: -0.48 ± 0.09 eV
barrier: 2.36 ± 0.09 eV

reactant: OC(N=S)C1(Cl)CCC1
product: Cl.OC(N=S)C1=CCC1
reaction energy: 1.11 ± 0.09 eV
barrier: 2.76 ± 0.09 eV

reactant: C=CC(=O)C#COC1(Cl)CC1
product: C=CC(=O)C(=C=O)CC(=C)Cl
reaction energy: -2.42 ± 0.03 eV
barrier: 1.91 ± 0.03 eV

reactant: C=CC(=O)C#COC1(Cl)CC1
product: C#C.O=C=C=COC1(Cl)CC1
reaction energy: 1.33 ± 0.03 eV
barrier: 2.65 ± 0.03 eV

reactant: C=CC(=O)C#COC1(Cl)CC1
product: C=C1C(=O)/C1=C\OC1(Cl)CC1
reaction energy: 0.44 ± 0.03 eV
barrier: 3.18 ± 0.09 eV

reactant: O=C=C1OCCC=C1F
product: C=CC(F)=C=C=O.C=O
reaction energy: 1.28 ± 0.03 eV
barrier: 2.50 ± 0.03 eV

reactant: O=C=C1OCCC=C1F
product: O=CC1=C(F)C=CCO1
reaction energy: -0.30 ± 0.03 eV
barrier: 2.56 ± 0.03 eV

reactant: O=C=C1OCCC=C1F
product: O=C1C2=C(F)C1CCO2
reaction energy: 2.30 ± 0.03 eV
barrier: 2.67 ± 0.03 eV

reactant: O=C=C1OCCC=C1F
product: O=C=C=C(F)CCC=O
reaction energy: 0.02 ± 0.03 eV
barrier: 3.36 ± 0.03 eV

reactant: O=C=C1OCCC=C1F
product: O=CC/C=C(/F)C#CO
reaction energy: 0.94 ± 0.03 eV
barrier: 3.74 ± 0.03 eV

reactant: O=CC1=CNC=C(F)O1
product: O=C[C@]12CN=C[C@@]1(F)O2
reaction energy: 0.20 ± 0.03 eV
barrier: 3.05 ± 0.03 eV

reactant: O=CC1=CNC=C(F)O1
product: O/C=C1\C=NC=C(F)O1
reaction energy: 0.12 ± 0.03 eV
barrier: 3.35 ± 0.03 eV

reactant: CC(=C=S)[C@](C)(N)[C@H](C)N
product: CC1=C([S-])[NH2+][C@@H](C)[C@@]1(C)N
reaction energy: -0.31 ± 0.03 eV
barrier: 0.29 ± 0.03 eV

reactant: CC(=C=S)[C@](C)(N)[C@H](C)N
product: C=CC(C)(N)C(C)=C=S.N
reaction energy: 0.82 ± 0.03 eV
barrier: 3.18 ± 0.03 eV

reactant: CN[C@]1(C)CS[C@H]1C
product: C=CC(C)(CS)NC
reaction energy: 0.31 ± 0.02 eV
barrier: 2.62 ± 0.09 eV

reactant: CN[C@]1(C)CS[C@H]1C
product: C/C=C(\C)NC.C=S
reaction energy: 1.23 ± 0.03 eV
barrier: 2.68 ± 0.09 eV

reactant: CN[C@]1(C)CS[C@H]1C
product: C=C(C)NC.CC=S
reaction energy: 0.92 ± 0.03 eV
barrier: 2.85 ± 0.09 eV

reactant: CN[C@]1(C)CS[C@H]1C
product: C[NH2+]C1(C)CS[C-]1C
reaction energy: 2.96 ± 0.02 eV
barrier: 3.07 ± 0.02 eV

reactant: CN[C@]1(C)CS[C@H]1C
product: CCSC/C(C)=N/C
reaction energy: -0.10 ± 0.02 eV
barrier: 3.84 ± 0.03 eV